Computed barriers for different R in [R]C1=CC(=O)NC1=O with hydrogen chloride (addition) (gas phase, electronic energies; relative to separate molecules; lowest routes found; machine-learned potential, ±0.8 kcal/mol)

R = chloro: Cl.O=C1C=C(Cl)C(=O)N1 → O=C1C=C(Cl)C(O)(Cl)N1

barrier, kcal/mol
CC(=O)C1=CC(=O)NC1=O.Cl → CC(=O)C1=CC(=O)NC1(O)Cl: 18.6
Cl.O=C1C=C(C(=O)O)C(=O)N1 → O=C1C=C(C(=O)O)C(O)(Cl)N1: 21.6
CC#CC1=CC(=O)NC1=O.Cl → CC#CC1=CC(=O)NC1(O)Cl: 22.1
Cl.O=C1C=C(CCO)C(=O)N1 → O=C1C=C(CCO)C(O)(Cl)N1: 22.8
C#CC1=CC(=O)NC1=O.Cl → C#CC1=CC(=O)NC1(O)Cl: 22.9
Cl.O=C1C=C(Cl)C(=O)N1 → O=C1C=C(Cl)C(O)(Cl)N1: 24.1
Cl.O=C1C=C(Br)C(=O)N1 → O=C1C=C(Br)C(O)(Cl)N1: 24.1
Cl.N#CC1=CC(=O)NC1=O → N#CC1=CC(=O)NC1(O)Cl: 24.2
Cl.O=C1C=C(C(F)(F)F)C(=O)N1 → O=C1C=C(C(F)(F)F)C(O)(Cl)N1: 26.8
Cl.O=C1C=C(OC(F)(F)F)C(=O)N1 → O=C1C=C(OC(F)(F)F)C(O)(Cl)N1: 27.6